Easiest reactions found, calculated (gas phase, electronic energies; products apart; machine-learned potential)

product, reaction energy, barrier (kcal/mol)

From CCOC(=O)OC
C=C.COC(=O)O	18.0 ± 0.3	51.3 ± 0.3
CCOC1(O)CO1	38.3 ± 0.3	88.9 ± 0.3
CO.O=C1CCO1	31.1 ± 0.3	94.8 ± 0.3
CC=O.CO[C]O	65.5 ± 0.3	107.2 ± 0.3
C=O.CCO[C]O	71.0 ± 0.3	107.4 ± 0.3


From COC(=O)OC[N+](=O)[O-]
C=O.COC(=O)ON=O	20.1 ± 0.6	52.9 ± 0.6
COC1(O)OC=[N+]([O-])O1	28.7 ± 0.6	56.4 ± 0.6
COC(=O)OCON=O	-2.2 ± 0.6	61.0 ± 0.6
COC(=O)O/C=[N+](\[O-])O	18.3 ± 0.6	66.3 ± 0.6
C=O.CON=O.O=C=O	9.8 ± 0.6	92.0 ± 0.6


From O=C(OCO)OCC1CO1
C=O.O=C(O)OCC1CO1	16.6 ± 0.4	24.4 ± 0.4
C=C1CO1.O=C(O)OCO	20.6 ± 0.4	64.7 ± 0.4
O=C(O/C=C\CO)OCO	-10.6 ± 0.4	67.4 ± 0.4